Calculated relative energies of isomers, kcal/mol (gas phase, no zero-point energy; best shapes found; ±0.7 kcal/mol)

isomer,energy
CP(C)(O)=CCC(=O)CS,0.0
CP(C)C(O)CC(=O)CS,6.1
CP(C)[C@H](O)C[C@]1(O)CS1,15.2